Loss of bromide, calculated barrier and reaction energy (electronic energies, gas phase; relative to separate molecules; products in contact; closed-shell steps only; machine-learned potential, ±3 kJ/mol)

(barrier, reaction energy; kJ/mol)
CN1CC1(Cl)Br>>C[NH+]1C=C1Cl.[Br-]  266  +183
C=C(C=O)N=N.CC(O)(Br)C=O>>C=C(C=O)[NH+]=N.CC(=O)C=O.[Br-]  60  +15
CN1CCCC(Br)=C1N>>CN1C[C@H]2C[C@H]2C1=[NH2+].[Br-]  316  -4
C=C(Br)C(N)CCC>>C=CC(=[NH2+])CCC.[Br-]  270  0
CN1CCCC(Br)=C1N>>CN1CCC=CC1=[NH2+].[Br-]  277  -37